Calculated barriers (gas phase, no zero-point energy; relative to separate molecules; closed-shell steps only)

reactant: C1CC2(CC2)O1
product: C=C.O=C1CC1
barrier: 286 ± 1 kJ/mol

reactant: C1CC2(CC2)O1
product: C=C1CC1.C=O
barrier: 295 ± 1 kJ/mol

reactant: C1CC2(CC2)O1
product: CC[C-]1CC=[O+]1
barrier: 303 ± 1 kJ/mol

reactant: C1CC2(CC2)O1
product: CCC1=CCO1
barrier: 322 ± 8 kJ/mol

reactant: C1CC2(CC2)O1
product: OCCC1=CC1
barrier: 329 ± 1 kJ/mol

reactant: C1CC2(CC2)O1
product: C=CC1(O)CC1
barrier: 384 ± 1 kJ/mol

* * *

reactant: CCC(C)(C#N)/C=C/O
product: CC[C@]1(C)C(=N)[C@@H]1C=O
barrier: 246 ± 3 kJ/mol

reactant: CCC(C)(C#N)/C=C/O
product: CCC(C)(C#N)CC=O
barrier: 258 ± 3 kJ/mol

reactant: CCC(C)(C#N)/C=C/O
product: C=C.CC(=C=N)/C=C/O
barrier: 299 ± 3 kJ/mol

reactant: CCC(C)(C#N)/C=C/O
product: C#CC(C)(C#N)CC.O
barrier: 339 ± 3 kJ/mol

reactant: CCC(C)(C#N)/C=C/O
product: C[C@]1(C#N)CC[C@@H](O)C1
barrier: 452 ± 3 kJ/mol

* * *

reactant: N#COC(=N)F.NO/C=N\S
product: N=C(F)OC(=N)S/N=C\ON
barrier: 181 ± 3 kJ/mol

* * *

reactant: CC[C@]1(F)CC[C@H](P)C1
product: CCC1=CC(P)CC1.F
barrier: 223 ± 3 kJ/mol

reactant: CC[C@]1(F)CC[C@H](P)C1
product: CCC1=CCC(P)C1.F
barrier: 226 ± 3 kJ/mol

reactant: CC[C@]1(F)CC[C@H](P)C1
product: C/C=C1/CCC(P)C1.F
barrier: 237 ± 3 kJ/mol

reactant: CC[C@]1(F)CC[C@H](P)C1
product: CC[C@@H]1C[C@@H](P)C[C@@H]1F
barrier: 338 ± 3 kJ/mol

reactant: CC[C@]1(F)CC[C@H](P)C1
product: CCC(F)(CC)CC=P
barrier: 344 ± 3 kJ/mol

reactant: CC[C@]1(F)CC[C@H](P)C1
product: CCC(C)(F)CCC=P
barrier: 357 ± 3 kJ/mol

* * *

reactant: CC(=N)CPS.CC1=NNCC1
product: CC1=NN(C(C)(N)CPS)CC1
barrier: 170 ± 4 kJ/mol

reactant: CC(=N)CPS.CC1=NNCC1
product: C/C(CPS)=N\C1(C)CCNN1
barrier: 195 ± 4 kJ/mol

reactant: CC(=N)CPS.CC1=NNCC1
product: CSPCC(C)=N.[C]1CCNN1
barrier: 425 ± 4 kJ/mol

* * *

reactant: N/C=C(\F)S.S[C@]12C=C[C@H]1C2
product: N[C@H](C(F)=S)[C@H]1C[C@]2(S)C[C@H]12
barrier: 37 ± 3 kJ/mol

reactant: N/C=C(\F)S.S[C@]12C=C[C@H]1C2
product: N[C@H](C(F)=S)[C@@H]1C[C@]2(S)C[C@H]12
barrier: 79 ± 3 kJ/mol

reactant: N/C=C(\F)S.S[C@]12C=C[C@H]1C2
product: N[C@@H](S[C@]12C=C[C@H]1C2)[C@@H](F)S
barrier: 155 ± 4 kJ/mol

* * *

reactant: CC(N)(N)N=S.ON1CC1=S
product: CC(N)([NH3+])N=S.[O-]N1CC1=S
barrier: 123 ± 9 kJ/mol

* * *

reactant: CCOCC1CN1C
product: CCOCC/C=N/C
barrier: 264 ± 9 kJ/mol

reactant: CCOCC1CN1C
product: CCOCC1[CH-][NH+]1C
barrier: 272 ± 2 kJ/mol

reactant: CCOCC1CN1C
product: C=NCCCOCC
barrier: 289 ± 9 kJ/mol